Computed reactions, easiest found (electronic energies, gas phase; from a machine-learned potential, ±0.02 eV)

reaction, barrier, reaction energy (eV)
O=C(C=S)N=C1CC1>>C=C1COC(C=S)=N1  1.20  -1.20
O=C(C=S)N=C1CC1>>O/C(C=S)=N\C1=CC1  1.77  0.85
O=C(C=S)N=C1CC1>>S=C1O/C1=N/C1CC1  1.91  0.71